Easiest reactions found, calculated (gas phase, electronic energies; reactants and products apart; closed-shell steps only; from a machine-learned potential)

Reactions of BrCC1CO1.C=C/C=C/OC
* C=C[C@H]1C[C@@H](CBr)O[C@@H]1OC, Ea = 232 ± 3 kJ/mol; ΔE = -204 ± 3 kJ/mol
* CO/C=C/[C@H]1CC[C@H](CBr)O1, Ea = 234 ± 3 kJ/mol; ΔE = -187 ± 3 kJ/mol


Reactions of C=CO.FC(F)(F)OCBr
* Br.O=CCCOC(F)(F)F, Ea = 170 ± 4 kJ/mol; ΔE = -66 ± 3 kJ/mol
* C=COCBr.OC(F)(F)F, Ea = 258 ± 3 kJ/mol; ΔE = -15 ± 3 kJ/mol


Reactions of C=CC=C.CC#CCBr
* CC1=C(CBr)CC=CC1, Ea = 99 ± 3 kJ/mol; ΔE = -248 ± 3 kJ/mol
* C=CC(C)C(C)=C=CBr, Ea = 143 ± 3 kJ/mol; ΔE = -91 ± 3 kJ/mol
* C=C=C(CBr)C(C)C=C, Ea = 150 ± 3 kJ/mol; ΔE = -97 ± 3 kJ/mol
* C=C=C(C)C(C=C)CBr, Ea = 197 ± 3 kJ/mol; ΔE = -94 ± 3 kJ/mol


Reactions of [SiH3][C@]12C[C@H]1CCO2
* CC1=C([SiH3])OCC1, Ea = 259 ± 3 kJ/mol; ΔE = -57 ± 2 kJ/mol
* C=C1CCOC1[SiH3], Ea = 267 ± 9 kJ/mol; ΔE = -22 ± 2 kJ/mol
* C1C[C@@H]2C[C@@H]2[SiH2]O1, Ea = 268 ± 2 kJ/mol; ΔE = -176 ± 2 kJ/mol
* CC1C[CH-][O+]=C1[SiH3], Ea = 283 ± 2 kJ/mol; ΔE = 133 ± 2 kJ/mol
* C1C[C@@H]2C[SiH2][C@@H]2O1, Ea = 287 ± 2 kJ/mol; ΔE = -38 ± 2 kJ/mol
* CC1([SiH3])C=CCO1, Ea = 310 ± 2 kJ/mol; ΔE = -29 ± 2 kJ/mol
* OCCC1C=C1[SiH3], Ea = 318 ± 2 kJ/mol; ΔE = 115 ± 2 kJ/mol
* C=C[C@@H]1C[C@@]1(O)[SiH3], Ea = 350 ± 9 kJ/mol; ΔE = 37 ± 2 kJ/mol